Reactions found by calculation (gas phase, no zero-point energy; products apart; ±1.8 kJ/mol)

reactant: Br[C:1]12C[N:2]1[CH2:3][O:4]2
product: Br[C:1](C[N:2]=[CH2:3])=[O:4]
bonds: broken C1–N2, C3–O4
barrier: 85 kJ/mol
reaction energy: -182 kJ/mol

reactant: Br[C:1]12C[N:2]1[CH2:3][O:4]2
product: Br[C:1]1=[N:2]C1.[CH2:3]=[O:4]
bonds: broken C1–O4, N2–C3
barrier: 240 kJ/mol
reaction energy: 50 kJ/mol